Isomers by computed energy, eV (electronic energies, gas phase; best shapes found; from a machine-learned potential, ±0.02 eV)

| isomer | energy |
|---|---|
| CC[C@H]1C=N[C@H](O)S1 | 0.00 |
| CCC(C=N)SC=O | 0.31 |
| CCC(S)/C=N\C=O | 0.33 |
| CCC(=S)C/N=C\O | 0.49 |

| isomer | energy |
|---|---|
| C=NNC(F)=S | 0.00 |
| C/N=N/C(F)=S | 0.56 |
| C=[NH+]/N=C(\F)[S-] | 0.60 |
| CN1N=C(F)S1 | 0.97 |
| CN(F)N=C=S | 1.92 |

| isomer | energy |
|---|---|
| C/N=C1\[CH-][NH+]=NC1 | 0.00 |
| C/N=C1/CN1C=N | 0.05 |
| C/N=C1/CN2NC12 | 1.03 |

| isomer | energy |
|---|---|
| CC(N)(O)/C(=C/S)CO | 0.00 |
| C[C@](N)(O)[C@]1(CS)CO1 | 0.30 |
| C[C@]1(N)O[C@@]1(CO)CS | 0.43 |

| isomer | energy |
|---|---|
| CC1(C)NC(=N)O1 | 0.00 |
| CC(C)=NNC=O | 0.27 |
| CC1(C)[N-][NH+]=CO1 | 1.79 |
| CC1(C)OC2NN21 | 2.22 |

| isomer | energy |
|---|---|
| FCC1(F)CCPC1 | 0.00 |
| C=C(CF)CCPF | 0.14 |
| CPCC/C(F)=C/F | 1.07 |

| isomer | energy |
|---|---|
| CCCC1CCCS1 | 0.00 |
| CCC/C=C/CCS | 0.83 |
| C=CCC(S)CCC | 0.86 |

| isomer | energy |
|---|---|
| C/C(O)=C1\NC=CCN1C | 0.00 |
| C=C[C@H]1N/C(=N/C)[C@@]1(C)O | 0.47 |
| C=CCN/C(=N/C)C(=C)O | 0.47 |

| isomer | energy |
|---|---|
| CC[C@]1(C)C[C@@](S)(CC)SN1 | 0.00 |
| CCC(=S)CC(C)(CC)NS | 0.74 |
| CC/C(S)=C/C(C)(CC)NS | 0.92 |

| isomer | energy |
|---|---|
| CC(Cl)(CBr)NC#N | 0.00 |
| CC(Cl)(CBr)N=C=N | 0.22 |
| CC(Cl)(CBr)C1=NN1 | 2.38 |